Calculated reactions (gas phase, electronic energies; products apart; ±0.7 kcal/mol)

COC(CN(C#[NH+:1])[BH-](C)C)=[O:2] → C/[O+]=C(/CN(C#[N:1])[BH-](C)C)[OH:2] ([1,6] hydrogen shift): broken N1–H3; formed O2–H3; ΔE = 27.4 kcal/mol, barrier 29.9 kcal/mol

COC([CH2:1]N([C:2]#[NH+])[BH-:5](C)[CH3:4])=[O:3] → COc1[cH:1]n([BH:5]C)[c:2](=N)[o:3]1.[CH4:4] (loss of methane): broken C1–H6, C4–B5; formed C2–O3, H6–C4; ΔE = -7.8 kcal/mol, barrier 57.8 kcal/mol

COC(=O)[CH2:1]N(C#[NH+:2])[BH-](C)C → CO/C([O-])=[CH:1]/[N+](=C=[NH2+:2])[BH-](C)C ([1,4] hydrogen shift): broken C1–H3; formed N2–H3; ΔE = 27.9 kcal/mol, barrier 71.7 kcal/mol

C[BH-](C)N(C#[NH+])[CH2:1][C:2](=O)[O:3]C → C[BH-](C)N(C#[NH+])[CH:1]=[C:2]=O.C[OH:3] (loss of methanol): broken C1–H4, C2–O3; formed O3–H4; ΔE = 48.7 kcal/mol, barrier 79.5 kcal/mol


C=C1N(C)[CH:2](CC)[O:1]1 → C=C(/[N+](C)=[CH:2]/CC)[O-:1] (ring opening): broken O1–C2; ΔE = 5.8 kcal/mol, barrier 32.5 kcal/mol

C=[C:1]1[O:2][CH:3](CC)[N:4]1C → C=[C:1]=[O:2].CC/[CH:3]=[N:4]/C (retro-[2+2] cycloaddition): broken C1–N4, O2–C3; ΔE = 5.8 kcal/mol, barrier 34.1 kcal/mol

C=[C:1]1[O:2][CH:3](CC)[N:4]1C → C=[C:1]=[N:4]C.CC[CH:3]=[O:2] (retro-[2+2] cycloaddition): broken C1–O2, C3–N4; ΔE = 13.5 kcal/mol, barrier 47.4 kcal/mol

C=[C:1]1N(C)[CH:3](CC)[O:2]1 → C=[CH:1]N(C)[C:3](CC)=[O:2] (rearrangement): broken C1–O2, C3–H4; formed C1–H4; ΔE = -31.0 kcal/mol, barrier 99.8 kcal/mol